Computed reactions, easiest found (gas phase, no zero-point energy; relative to separate molecules; products apart, ions in contact; closed-shell steps only)

{
  "reactant": "CC[C@@]1(O)CCB2S[C@@H]21",
  "reactions_kcal_mol": [
    {
      "product": "CCC(=[OH+])C1S[B-]12CC2",
      "barrier": 30,
      "reaction_energy": 17,
      "error": 1,
      "type": "[1,3] shift of a group"
    },
    {
      "product": "CC/C=C(/O)CCB=S",
      "barrier": 33,
      "reaction_energy": -17,
      "error": 1
    },
    {
      "product": "CCC1=CSB(O)CC1",
      "barrier": 57,
      "reaction_energy": -62,
      "error": 1
    },
    {
      "product": "CCC1(O)CCBC1=S",
      "barrier": 67,
      "reaction_energy": 9,
      "error": 1
    }
  ]
}

{
  "reactant": "OC1(O)CNO1.S=C(Cl)ON1OS1",
  "reactions_kcal_mol": [
    {
      "product": "O=C1CNO1.O=NSO.OC(=S)Cl",
      "barrier": 4,
      "reaction_energy": -56,
      "error": 1
    }
  ]
}

{
  "reactant": "NC([O-])/C=C/Cl",
  "reactions_kcal_mol": [
    {
      "product": "C#C.NC=O.[Cl-]",
      "barrier": 25,
      "reaction_energy": -31,
      "error": 1
    },
    {
      "product": "N.O=C/C=[C-]/Cl",
      "barrier": 36,
      "reaction_energy": 2,
      "error": 1,
      "type": "loss of ammonia"
    },
    {
      "product": "N/C=C\\C=O.[Cl-]",
      "barrier": 37,
      "reaction_energy": -56,
      "error": 1,
      "type": "loss of chloride"
    },
    {
      "product": "NC(O)/[C-]=C/Cl",
      "barrier": 37,
      "reaction_energy": 16,
      "error": 1,
      "type": "[1,3] hydrogen shift"
    }
  ]
}

{
  "reactant": "CC[C@@H]1CN(C)[C@H]1N",
  "reactions_kcal_mol": [
    {
      "product": "C=NC.CC/C=C/N",
      "barrier": 62,
      "reaction_energy": 18,
      "error": 2,
      "type": "retro-[2+2] cycloaddition"
    }
  ]
}

{
  "reactant": "CCC(=S)/C(C)=C/N",
  "reactions_kcal_mol": [
    {
      "product": "C/C(=C\\N)C1(S)CC1",
      "barrier": 71,
      "reaction_energy": 19,
      "error": 2
    },
    {
      "product": "C/C=C1\\S[C@@H](N)[C@H]1C",
      "barrier": 73,
      "reaction_energy": 7,
      "error": 1
    },
    {
      "product": "CCC(=S)C(C)C=N",
      "barrier": 84,
      "reaction_energy": 8,
      "error": 1
    }
  ]
}

{
  "reactant": "C=C1C=C2CNCC2NC1",
  "reactions_kcal_mol": [
    {
      "product": "CC1=CC2=C(CNC2)NC1",
      "barrier": 62,
      "reaction_energy": -5,
      "error": 1,
      "type": "[1,5] hydrogen shift"
    },
    {
      "product": "C=C/C=C1/CNCC1N=C",
      "barrier": 109,
      "reaction_energy": 17,
      "error": 1
    }
  ]
}

{
  "reactant": "C=CC(C)C(=S)/C(C)=C/C",
  "reactions_kcal_mol": [
    {
      "product": "C=C1C(=S)[C@@H](C)[C@H](C)[C@@H]1C",
      "barrier": 46,
      "reaction_energy": -22,
      "error": 2
    },
    {
      "product": "C=CC1(C)S/C1=C(\\C)CC",
      "barrier": 51,
      "reaction_energy": 1,
      "error": 2
    },
    {
      "product": "C/C=C\\CC(C)C(C)=C=S",
      "barrier": 51,
      "reaction_energy": 4,
      "error": 1,
      "type": "[3,3] sigmatropic shift"
    },
    {
      "product": "C=C1C(=S)[C@@H](C)CC[C@@H]1C",
      "barrier": 54,
      "reaction_energy": -22,
      "error": 1
    }
  ]
}

{
  "reactant": "N=C=C(/C=C1/CCS1)C(O)Cl",
  "reactions_kcal_mol": [
    {
      "product": "Cl.N=C=C(C=O)/C=C1/CCS1",
      "barrier": 23,
      "reaction_energy": 6,
      "error": 1,
      "type": "loss of hydrogen chloride"
    },
    {
      "product": "N=C=C/C=C1/CCS1.O=CCl",
      "barrier": 62,
      "reaction_energy": 11,
      "error": 1
    }
  ]
}